Easiest reactions found, calculated (electronic energies, gas phase; reactants and products apart)

N/C(F)=C/F.O=CC(=O)F
1. NC(F)(F)C(F)C=O.[C-]#[O+]; activation energy 33.4 ± 0.7 kcal/mol, ΔE = -29.1 ± 0.7 kcal/mol

---

SC#CCO/C(S)=C\Cl
1. C=C=C(S)C(Cl)C(=O)S; activation energy 26.7 ± 0.7 kcal/mol, ΔE = -27.9 ± 0.6 kcal/mol  ([3,3] sigmatropic shift)
2. [S-]/C(=C/Cl)OCC=C=[SH+]; activation energy 37.2 ± 2.1 kcal/mol, ΔE = +29.3 ± 2.1 kcal/mol  ([1,5] hydrogen shift)
3. S=C1OC/C(=C\S)C1Cl; activation energy 46.6 ± 2.1 kcal/mol, ΔE = -46.3 ± 0.6 kcal/mol
4. S=C=CCO/C(S)=C\Cl; activation energy 47.1 ± 0.6 kcal/mol, ΔE = -13.2 ± 0.6 kcal/mol

---

O=C[C@]12CO[C@H]1C2
1. C=C(C=O)CC=O; activation energy 21.9 ± 2.0 kcal/mol, ΔE = -33.7 ± 0.3 kcal/mol
2. CC1OCC1=C=O; activation energy 65.9 ± 0.3 kcal/mol, ΔE = -7.0 ± 0.3 kcal/mol
3. O=CC1(CO)C=C1; activation energy 72.3 ± 0.3 kcal/mol, ΔE = +9.7 ± 0.3 kcal/mol

---

Br[S+]1C=CC[CH-]1.O=C=CNS
1. O=C(Br)[C@H](NS)[C@@H]1CC=CS1; activation energy -1.6 ± 0.8 kcal/mol, ΔE = -61.6 ± 0.8 kcal/mol